Calculated start, saddle point and product (gas phase, electronic energies; ±9 kJ/mol)

COC1NC(=C(/C)O)/C1=C/N → CO/C=C(C=[NH2+])/C([NH-])=C(\C)O (ring opening)

Reactant (Å):
C 2.96 0.37 1.73
O 1.95 -0.47 1.19
C 1.26 0.16 0.15
N 0.40 1.30 0.55
C -0.72 0.68 -0.12
C -1.89 1.21 -0.47
C -2.97 0.49 -1.19
O -2.12 2.53 -0.12
C 0.02 -0.57 -0.30
C -0.21 -1.86 -0.56
N 0.79 -2.82 -0.61
H 2.51 1.26 2.17
H 3.48 -0.20 2.49
H 3.67 0.66 0.95
H 1.97 0.42 -0.65
H 0.66 2.22 0.21
H -3.26 1.03 -2.10
H -3.86 0.39 -0.57
H -2.64 -0.50 -1.49
H -2.90 2.83 -0.58
H -1.21 -2.21 -0.80
H 1.61 -2.57 -0.07
H 0.48 -3.75 -0.40

Transition state (Å), 159 kJ/mol above it:
C 3.48 -0.02 0.76
O 2.21 -0.67 0.73
C 1.20 0.11 0.32
N -0.37 1.45 1.42
C -0.93 0.80 0.34
C -1.86 1.26 -0.53
C -2.40 0.54 -1.71
O -2.40 2.50 -0.26
C -0.12 -0.41 0.19
C -0.52 -1.71 0.24
N 0.32 -2.81 0.17
H 3.44 0.84 1.43
H 4.19 -0.74 1.13
H 3.76 0.30 -0.25
H 1.46 1.06 -0.12
H -0.54 2.46 1.32
H -2.39 1.18 -2.59
H -3.44 0.22 -1.55
H -1.81 -0.35 -1.91
H -2.94 2.77 -1.01
H -1.58 -1.92 0.26
H 1.27 -2.64 0.44
H -0.06 -3.64 0.60

Product (Å), at +106 kJ/mol:
C 3.41 -0.44 -0.13
O 2.10 -0.90 0.17
C 1.19 0.11 0.31
N -1.13 1.71 1.80
C -1.01 1.03 0.69
C -1.69 1.31 -0.51
C -1.60 0.57 -1.80
O -2.53 2.38 -0.48
C -0.11 -0.14 0.69
C -0.68 -1.37 0.99
N -0.07 -2.59 0.83
H 3.79 0.19 0.68
H 4.04 -1.32 -0.23
H 3.42 0.12 -1.06
H 1.55 1.12 0.14
H -1.79 2.47 1.66
H -1.29 1.24 -2.61
H -2.58 0.16 -2.07
H -0.89 -0.24 -1.73
H -2.96 2.47 -1.33
H -1.72 -1.39 1.30
H 0.94 -2.56 0.74
H -0.42 -3.34 1.39

Bond lengths, start to saddle to product (Å; atoms in order): C3-N4 1.48, 2.34, 3.19